Addition, calculated barrier and reaction energy (gas phase, electronic energies; relative to separate molecules; closed-shell steps only; from a machine-learned potential, ±0.7 kcal/mol)

(barrier, reaction energy; kcal/mol)
CC(=O)OCCc1ccccc1.O=CO>>CC(O)(OC=O)OCCc1ccccc1  15.4  4.8
C=C(C)COC(C)=O.CNC>>CC(=O)OCC(C)CN(C)C  47.3  -19.4
C#N.CC(=O)OCN(C)C>>C=C(OC=N)OCN(C)C  48.3  22.1
COC(=O)CF.P>>COC(O)(P)CF  54.5  3.9
C1=CCC=C1.COC(=O)CB(O)O>>COC(=O)C(B(O)O)C1CC=CC1  69.3  -20.1
C=CC=C.CC(=O)OCC(N)=O>>C=C=CCOC(N)COC(C)=O  74.6  26.9